Partners for C=CCCl: lowest computed barriers found (gas phase, no zero-point energy; relative to the pair in contact; products in contact; ±1.8 kJ/mol)

- methoxide → C=C[CH-]Cl.CO (barrier 10 kJ/mol, reaction energy -6 kJ/mol)
- nitrite → C=CCON=O.[Cl-] (barrier 57 kJ/mol, reaction energy -37 kJ/mol)
- cyanide → C=CCC#N.[Cl-] (barrier 54 kJ/mol, reaction energy -157 kJ/mol)
- acetate → C=CCOC(C)=O.[Cl-] (barrier 60 kJ/mol, reaction energy -50 kJ/mol)
- methaniminium → [NH3+]CC/C=C\Cl (barrier 86 kJ/mol, reaction energy -96 kJ/mol)
- borohydride → B.C=CC.[Cl-] (barrier 74 kJ/mol, reaction energy -53 kJ/mol)